Calculated reactions, lowest barriers found (gas phase, electronic energies; products apart; machine-learned potential, ±3 kJ/mol)

# CO[C@@H]1C=C[C@@H](B(O)O)C=C1
  COc1ccccc1.OBO   reaction energy -31 kJ/mol; Ea = 170 kJ/mol
  C=O.OB(O)C1C=CC=CC1   reaction energy 35 kJ/mol; Ea = 192 kJ/mol  (loss of formaldehyde)
  CO[C@H]1[C@@H]2C=C(B(O)O)C[C@@H]21   reaction energy 36 kJ/mol; Ea = 248 kJ/mol
  CO[C@H]1C=C[C@H]2C[C@@H]1OB2O   reaction energy -18 kJ/mol; Ea = 311 kJ/mol